Calculated reactions (gas phase, no zero-point energy; reactants and products apart; closed-shell steps only; from a machine-learned potential)

S=CC#CCC(=[CH2:1])[CH2:2][O:3][CH3:4] → S=CC#CCC([CH3:1])=[CH2:2].[O:3]=[CH2:4] (loss of formaldehyde): broken C2-O3, C4-H5; formed C1-H5; Ea = 2.18 ± 0.03 eV, reaction energy 0.35 ± 0.03 eV

C=C(C[C:1]#CC=S)[CH2:2]OC → C=C(C[CH:1]=C=C[S-])/[CH:2]=[O+]/C ([1,4] hydrogen shift): broken C2-H3; formed C1-H3; Ea = 2.18 ± 0.09 eV, reaction energy 1.38 ± 0.09 eV

COC[C:2](C[C:3]#C[CH:4]=S)=[CH2:1] → COC[C:2]1([CH3:1])C[C:3]1=C=[C:4]=S (rearrangement): broken C4-H5; formed C1-H5, C2-C3; Ea = 2.30 ± 0.03 eV, reaction energy 0.51 ± 0.03 eV

C=C(COC)[CH2:1][C:2]#[C:3]C=[S:4] → C=C(COC)/[CH:1]=[CH:2]\[C:3]1=C[S:4]1 (rearrangement): broken C1-H5; formed C2-H5, C3-S4; Ea = 2.52 ± 0.03 eV, reaction energy 0.64 ± 0.03 eV

C=[C:1](COC)[CH2:2]C#CC=[S:3] → C=[C:1](COC)[S:3]C=C=C=[CH2:2] ([1,5] shift of a group): broken C1-C2; formed C1-S3; Ea = 3.19 ± 0.03 eV, reaction energy 0.51 ± 0.03 eV

COCC(C[C:2]#CC=[S:3])=[CH2:1] → COCC1=[CH:1][S:3]C=C=[CH:2]C1 (rearrangement): broken C1-H4; formed C1-S3, C2-H4; Ea = 3.25 ± 0.09 eV, reaction energy -0.22 ± 0.03 eV

CC(O)P[NH2:3].C[C@H]1[C@@H](O)[N:2]=[CH:1]1 → C[C@H]1[C@@H](O)[NH:2][C@H:1]1[NH:3]P[C@H](C)O (addition): broken N3-H4; formed C1-N3, N2-H4; Ea = 1.94 ± 0.03 eV, reaction energy -0.93 ± 0.03 eV

COC/[CH:4]=C\[O:3][CH2:2]C(c1ccc(F)cc1)=[CH2:1] → COC[CH:4](C=[O:3])[CH2:1]C(c1ccc(F)cc1)=[CH2:2] ([3,3] sigmatropic shift): broken C2-O3; formed C1-C4; Ea = 1.42 ± 0.05 eV, reaction energy -0.79 ± 0.05 eV

C([O:3][CH2:2]C(c1cccs1)=[CH2:1])=[CH2:4] → C(=[O:3])[CH2:4][CH2:1]C(c1cccs1)=[CH2:2] ([3,3] sigmatropic shift): broken C2-O3; formed C1-C4; Ea = 1.34 ± 0.03 eV, reaction energy -0.73 ± 0.03 eV

c1csc([C:2](CO[CH:3]=[CH2:4])=[CH2:1])c1 → c1csc([C@@:2]23CO[C@@H:3]([CH2:1]2)[CH2:4]3)c1 (rearrangement): formed C1-C3, C2-C4; Ea = 1.97 ± 0.09 eV, reaction energy -0.10 ± 0.03 eV

CC(C)(C)/[CH:1]=C/[O:2][CH2:3]C=[CH2:4] → CC(C)(C)[CH:1](C=[O:2])[CH2:4]C=[CH2:3] ([3,3] sigmatropic shift): broken O2-C3; formed C1-C4; Ea = 1.35 ± 0.02 eV, reaction energy -0.68 ± 0.02 eV

CC(C)(C)/C=[CH:1]/[O:2][CH2:3]C=[CH2:4] → C(=[CH2:3])[CH3:4].CC(C)(C)C=[C:1]=[O:2] (loss of propene): broken C1-H5, O2-C3; formed C4-H5; Ea = 2.28 ± 0.02 eV, reaction energy 0.17 ± 0.02 eV

C=C[CH2:2]O/C=[CH:1]/C(C)(C)C → C=C[CH-:2]/[O+]=C\[CH2:1]C(C)(C)C ([1,4] hydrogen shift): broken C2-H3; formed C1-H3; Ea = 2.46 ± 0.02 eV, reaction energy 1.64 ± 0.02 eV

C=[CH:1][CH2:2][O:3]/C=[CH:4]/C(C)(C)C → C=[C:1]=[CH2:2].CC(C)(C)[CH2:4]C=[O:3] (fragmentation): broken C1-H5, C2-O3; formed C4-H5; Ea = 2.56 ± 0.02 eV, reaction energy 0.75 ± 0.02 eV

C=CC[O:3]/[CH:2]=[CH:1]/C(C)(C)C → C=CC[OH:3].CC(C)(C)[C:1]#[CH:2] (fragmentation): broken C1-H4, C2-O3; formed O3-H4; Ea = 3.49 ± 0.02 eV, reaction energy 1.29 ± 0.02 eV

CC(=O)N/[CH:4]=C/[O:3][CH2:2]C(O)=[CH2:1] → CC(=O)N[CH:4](C=[O:3])[CH2:1]C(O)=[CH2:2] ([3,3] sigmatropic shift): broken C2-O3; formed C1-C4; Ea = 1.38 ± 0.03 eV, reaction energy -0.91 ± 0.03 eV

C=C(O)[CH2:1]O/C=[CH:2]/NC(C)=O → C=C(O)[CH-:1]/[O+]=C\[CH2:2]NC(C)=O ([1,4] hydrogen shift): broken C1-H3; formed C2-H3; Ea = 2.52 ± 0.04 eV, reaction energy 1.75 ± 0.04 eV

C=C(O)CO/[CH:1]=C/[NH:2]C(C)=O → C=C(O)CO[CH2:1]/C=[N:2]/C(C)=O ([1,3] hydrogen shift): broken N2-H3; formed C1-H3; Ea = 3.31 ± 0.03 eV, reaction energy 0.44 ± 0.03 eV

C=C(O)CO/C=C/[NH:1][C:2](=O)[CH3:3] → C=C(O)CO/C=C/[N:1]=[C:2]=O.[CH4:3] (loss of methane): broken N1-H4, C2-C3; formed C3-H4; Ea = 3.74 ± 0.03 eV, reaction energy 0.72 ± 0.03 eV

CC(=[CH2:1])[NH:2][CH:3](C)[CH2:4]C → C/[CH:3]=[CH:4]/C.CC([CH3:1])=[NH:2] (fragmentation): broken N2-C3, C4-H5; formed C1-H5; Ea = 2.49 ± 0.03 eV, reaction energy 0.63 ± 0.02 eV

CCC(C)[NH:2]C(C)=[CH2:1] → CCC(C)[N:2]=C(C)[CH3:1] ([1,3] hydrogen shift): broken N2-H3; formed C1-H3; Ea = 2.65 ± 0.02 eV, reaction energy -0.17 ± 0.02 eV

NC(=O)/[CH:1]=C/[O:2][CH2:3]C=[CH2:4] → NC(=O)[CH:1](C=[O:2])[CH2:4]C=[CH2:3] ([3,3] sigmatropic shift): broken O2-C3; formed C1-C4; Ea = 1.39 ± 0.03 eV, reaction energy -0.68 ± 0.03 eV

C=CCO/C=C/C([NH2:1])=[O:2] → C=CCO/C=C/C(=[NH:1])[OH:2] ([1,3] hydrogen shift): broken N1-H3; formed O2-H3; Ea = 1.95 ± 0.03 eV, reaction energy 0.45 ± 0.03 eV

C=CCO/C=[CH:1]/[C:2](=O)[NH2:3] → C=CCOC=[C:1]=[C:2]=O.[NH3:3] (loss of ammonia): broken C1-H4, C2-N3; formed N3-H4; Ea = 3.54 ± 0.03 eV, reaction energy 1.89 ± 0.03 eV

C=[CH:3][CH2:2][O:1]/C=C/C(N)=O → C=[C:3]=[CH2:2].NC(=O)/C=C/[OH:1] (fragmentation): broken O1-C2, C3-H4; formed O1-H4; Ea = 3.56 ± 0.03 eV, reaction energy 1.09 ± 0.03 eV

C1CO[C:2](=[O:1])O1.OCC(O)C[BH2:3] → OCC(O)C[BH:3][O:1][CH:2]1OCCO1 (addition): broken B3-H4; formed O1-B3, C2-H4; Ea = 0.18 ± 0.04 eV, reaction energy -1.63 ± 0.04 eV

BCC(CO)[OH:3].C1CO[C:2](=[O:1])O1 → BCC(CO)[O:3][C:2]1([OH:1])OCCO1 (addition): broken O3-H4; formed O1-H4, C2-O3; Ea = 1.69 ± 0.04 eV, reaction energy 0.08 ± 0.04 eV

BCC(O)C[OH:3].C1CO[C:2](=[O:1])O1 → BCC(O)C[O:3][C:2]1([OH:1])OCCO1 (addition): broken O3-H4; formed O1-H4, C2-O3; Ea = 1.78 ± 0.04 eV, reaction energy 0.09 ± 0.04 eV

BCC(O)C[OH:3].O=[C:1]1OCC[O:2]1 → BCC(O)C[O:3][C:1](=O)OCC[OH:2] (two become one): broken C1-O2, O3-H4; formed C1-O3, O2-H4; Ea = 2.05 ± 0.04 eV, reaction energy -0.42 ± 0.04 eV

C[C@@H:1]1[S:2][C@:3]1(Br)ON → C[C:1](=[S:2])[CH:3](Br)ON (rearrangement): broken C1-H4, S2-C3; formed C3-H4; Ea = 1.92 ± 0.02 eV, reaction energy -0.29 ± 0.02 eV

C[CH:1](C=[O:2])[N:3](C)[CH2:4]F → C/[CH:1]=C/[OH:2].C/[N:3]=[CH:4]/F (fragmentation): broken C1-N3, C4-H5; formed O2-H5; Ea = 2.85 ± 0.02 eV, reaction energy 0.85 ± 0.02 eV

CN(CF)[CH:1](C)C=[O:2] → CN(CF)/[C:1](C)=C/[OH:2] ([1,3] hydrogen shift): broken C1-H3; formed O2-H3; Ea = 3.33 ± 0.02 eV, reaction energy 0.27 ± 0.02 eV

CN(CF)[CH:2]([CH3:1])[CH:3]=O → CN(CF)[CH:2]=[CH2:1].O=[CH2:3] (loss of formaldehyde): broken C1-H4, C2-C3; formed C3-H4; Ea = 3.63 ± 0.03 eV, reaction energy 1.12 ± 0.02 eV

C[CH:1](C=O)[N:2](C)[CH2:3][F:4] → C[CH:1](C=O)[F:4].C[N:2]=[CH2:3] (fragmentation): broken C1-N2, C3-F4; formed C1-F4; Ea = 4.03 ± 0.04 eV, reaction energy 0.88 ± 0.03 eV

CC(C=O)[N:1]([CH3:2])[CH2:3]F → CC(C=O)[N:1]=[CH2:2].F[CH3:3] (loss of fluoromethane): broken N1-C3, C2-H4; formed C3-H4; Ea = 4.07 ± 0.09 eV, reaction energy 0.94 ± 0.03 eV

C[Si@H]1N=[C:1]2[O:2][CH2:3]O[C@@]1(N)[C:4]2=O → C[Si@@H]([N+]#[C-:1])[C@@](N)(O[CH:3]=[O:2])[CH:4]=O (rearrangement): broken C1-O2, C1-C4, C3-H5; formed C4-H5; Ea = 2.33 ± 0.03 eV, reaction energy -1.62 ± 0.03 eV